Ring opening, calculated (gas phase, electronic energies; closed-shell steps only)

(barrier, reaction energy; kJ/mol)
CC([BH2-][NH+]1CC(Cl)=N1)NO → C=C(Cl)/N=[NH+]/[BH2-]C(C)NO: 169 ± 3, 6 ± 3
CN1CCC2=CCP21 → C=CC1=PN(C)CC1: 39 ± 2, -88 ± 2
N=CC1(O)C=CC1=O → N=C/C(O)=C\C=C=O: 65 ± 2, -34 ± 2
O=CC1=C2CCC2C1 → C=C(C=O)C1=CCC1: 112 ± 1, -123 ± 1
CC1C=C(O)C1(C)C → C/C=C\C(O)=C(C)C: 170 ± 1, -25 ± 1
C[C@@H]1N=C[C@@H]1C(C)(C)N → C/C=N\C=C\C(C)(C)N: 152 ± 3, -27 ± 3
CO[C@@H]1C=C(C)[C@]1(C)F → CO/C=C\C(C)=C(/C)F: 169 ± 3, -29 ± 3
CC1=C(N)C(=O)C1O → C/C(=C/O)C(N)=C=O: 177 ± 2, 32 ± 2
CC1CC(C(F)=S)=C1F → C=C(C(F)=S)/C(F)=C/C: 147 ± 3, -13 ± 3
C#CC1=CCC1(C)F → C#C/C(C=C)=C(/C)F: 147 ± 2, -27 ± 2
CO[C@@H]1C=C(C)[C@]1(C)F → CO/C=C/C(C)=C(/C)F: 150 ± 3, -43 ± 3
C=C(C)C1(Cl)OC=C1CF → C=C(C)/C(Cl)=C(\C=O)CF: 83 ± 3, -98 ± 3